Loss of methane, calculated barrier and reaction energy (gas phase, electronic energies; products apart; closed-shell steps only; machine-learned potential)

(barrier, reaction energy; kcal/mol)
- CNC(NN)OC → C.CNC(=O)NN: 101.2 ± 0.5, -26.3 ± 0.5
- CCCC(C)(O)C(C)=O → C.CCCC(=O)C(C)=O: 91.8 ± 0.4, +13.3 ± 0.4
- CC1=NC(C)(C)NO1 → C.Cc1noc(C)n1: 80.3 ± 2.1, -8.2 ± 0.6
- CCC=C(NC)NC → C.C=C/C(=N/C)NC: 65.5 ± 0.6, +14.2 ± 0.6
- C/C(=C/P(C)C)CO → C.C/P=C/C(C)=C/O: 72.2 ± 0.6, +16.2 ± 0.6
- CC(=O)C[C@H]1C[C@H]1O → C.O=C1C[C@H]2C[C@H]2O1: 75.3 ± 0.3, -2.6 ± 0.3
- CC(BO)C(C)(C)O → C.CC(=O)C(C)BO: 85.3 ± 0.6, +2.7 ± 0.6
- CP/C=C(\C)S → C.C=C(S)C=P: 73.4 ± 0.4, +23.1 ± 0.4
- C=C=C(C)OCC(C)=N → C.C=C=C(C)OCC#N: 102.7 ± 0.7, +9.3 ± 0.6
- C[Si](C)(C)[SiH2]Cl → C.C=[Si](C)[SiH2]Cl: 94.4 ± 0.4, +49.2 ± 0.4
- CC(F)(S)C1CC1 → C.FC(=S)C1CC1: 91.3 ± 2.1, +13.3 ± 0.5
- CP(O)N/C=C/N → C.N/C=C/N=P/O: 80.5 ± 0.5, +13.3 ± 0.5
- CB(N)C(N)O → C.NB1OC1N: 64.0 ± 0.4, +9.2 ± 0.4
- CC(O)(Br)C(O)O → C.O=C(Br)C(O)O: 91.6 ± 0.5, +15.3 ± 0.5
- C[C@]1(F)NCS[Si@H]1O → C.O[SiH]1SCN=C1F: 103.7 ± 0.6, +11.1 ± 0.6